Isomers by computed energy, kcal/mol (electronic energies, gas phase; best shapes found; machine-learned potential, ±0.6 kcal/mol)

CC1=CCOC1(C)F < C=CC(C)(F)C(C)=O < C=C(F)/C(C)=C\CO < CC1=C[CH-][OH+]C1(C)F
0, 7, 23, 76

C=C1CCCC1/C(C)=N/C < C=C1CCC/C1=C(\C)NC < C=CC/C(C)=C/C(C)=N/C
0, 1, 17

CN(C)SC(=O)CO < CN(C)OC(=S)CO < CN(C)OC1(S)CO1
0, 31, 54

C/C=P/CN=C=CCO < C/C=P\CN=C=CCO < C=C=C(O)N1CP1CC < CCPCN=C=C=CO < CCP1CN1C#CCO < CCP1CN1/C=C1\CO1 < C/C=P\CNC#CCO
0, 1, 2, 4, 11, 15, 16